Loss of carbon monoxide, calculated (gas phase, electronic energies; products apart; closed-shell steps only; machine-learned potential)

reaction energy in kcal/mol
C=CC1C=C1[C]O | C#CCC=C.[C-]#[O+] | -67.5 ± 0.3
N#CSC(=O)C=O | N#CSC=O.[C-]#[O+] | -5.7 ± 0.5
N#CSC(=O)C=O | O=CN=C=S.[C-]#[O+] | -13.2 ± 0.5
O=C1O[C@@H]2CO[C@H]1O2 | O=CCOC=O.[C-]#[O+] | +1.3 ± 0.3
C[SiH](O)C(N)=O | C[SiH](N)O.[C-]#[O+] | -6.4 ± 0.4
C#C[Si@@](C)(F)[C@]1(Br)CO1 | C[Si](F)(Br)C1=CC1.[C-]#[O+] | -31.4 ± 0.6
CC1(C)CN1CC=O | C=NCC(C)C.[C-]#[O+] | -13.4 ± 0.6
CCC(C)(C)C(=O)Cl | CCC(C)(C)Cl.[C-]#[O+] | +8.7 ± 0.6
O=Cc1ccon1 | N=C=CC=O.[C-]#[O+] | -1.1 ± 0.5
CC(=O)Oc1ccon1 | COc1ccon1.[C-]#[O+] | +19.9 ± 0.6